Calculated reactions, lowest barriers found (electronic energies, gas phase; reactants and products apart; ±0.6 kcal/mol)

{
 "reactant": "CP(C)CC(=O)O.NN",
 "reactions_kcal_mol": [
  {
   "product": "C=C(O)O.CP(C)NN",
   "barrier": 40,
   "reaction_energy": 21
  }
 ]
}

* * *

{
 "reactant": "COCCC(=O)O.NN",
 "reactions_kcal_mol": [
  {
   "product": "COCCC(O)(O)NN",
   "barrier": 32,
   "reaction_energy": -5,
   "type": "addition"
  },
  {
   "product": "COCCC(=O)NN.O",
   "barrier": 40,
   "reaction_energy": -8
  },
  {
   "product": "CCOC.NNC(=O)O",
   "barrier": 73,
   "reaction_energy": -11
  }
 ]
}